Isomers, calculated energies in kJ/mol (electronic energies, gas phase; best shapes found; from a machine-learned potential, ±1.8 kJ/mol)

CPCOC=O  0
CP(C=O)CO  49
CP1COC1O  83